Calculated reactions (gas phase, no zero-point energy; closed-shell steps only)

Reactant: CB/C=C(\N)O
Product: CBC=C=O.N
Barrier: 39.9 ± 0.4 kcal/mol

Reactant: CB/C=C(\N)O
Product: B=CC(=N)O.C
Barrier: 57.4 ± 0.4 kcal/mol

Reactant: CB/C=C(\N)O
Product: CBC=C=N.O
Barrier: 63.0 ± 0.4 kcal/mol

---

Reactant: CC1=NC(N)CCC1
Product: CC1=CCCC=N1.N
Barrier: 47.2 ± 0.6 kcal/mol

Reactant: CC1=NC(N)CCC1
Product: CC(=N)CCCC=N
Barrier: 56.3 ± 0.6 kcal/mol

Reactant: CC1=NC(N)CCC1
Product: C=C.C=C(C)/N=C/N
Barrier: 61.9 ± 0.6 kcal/mol

Reactant: CC1=NC(N)CCC1
Product: C=C1CCCC=N1.N
Barrier: 72.3 ± 0.6 kcal/mol

Reactant: CC1=NC(N)CCC1
Product: C=CCC(C)/N=C/N
Barrier: 86.1 ± 0.6 kcal/mol

Reactant: CC1=NC(N)CCC1
Product: C[C@@H]1CCC[C@H]2NN12
Barrier: 95.7 ± 2.1 kcal/mol

Reactant: CC1=NC(N)CCC1
Product: CCC/C(C)=N\C=N
Barrier: 104.6 ± 0.6 kcal/mol

---

Reactant: CNP(C)CN
Product: C[PH]1(CN)CN1
Barrier: 74.3 ± 0.4 kcal/mol

Reactant: CNP(C)CN
Product: C=P(C)(N)NC
Barrier: 79.5 ± 0.4 kcal/mol

Reactant: CNP(C)CN
Product: C.CN/P=C\N
Barrier: 86.6 ± 0.5 kcal/mol

Reactant: CNP(C)CN
Product: C/N=P/C.CN
Barrier: 87.6 ± 0.4 kcal/mol

Reactant: CNP(C)CN
Product: CNP(C)C=N.[H][H]
Barrier: 107.6 ± 0.4 kcal/mol

---

Reactant: O/C=C/NC1=NN1
Product: [NH-]C1=NC(O)C=[NH+]1
Barrier: 18.4 ± 2.1 kcal/mol

Reactant: O/C=C/NC1=NN1
Product: N#CNC(O)C=N
Barrier: 20.3 ± 0.7 kcal/mol

Reactant: O/C=C/NC1=NN1
Product: N=C=NC(O)C=N
Barrier: 20.8 ± 0.5 kcal/mol

---

Reactant: CC[Si@@H](C)[C@](C)(O)C(C)C
Product: CC[C@@](C)(C(C)C)[Si@@H](C)O
Barrier: 54.3 ± 0.7 kcal/mol

Reactant: CC[Si@@H](C)[C@](C)(O)C(C)C
Product: CC/[Si](C)=C(/C)C(C)C.O
Barrier: 73.9 ± 0.7 kcal/mol

Reactant: CC[Si@@H](C)[C@](C)(O)C(C)C
Product: C.C=C[C@@](C)(O)[Si@H](C)CC
Barrier: 93.4 ± 2.1 kcal/mol

---

Reactant: COC[C@@H](C)[C@H](C)N=S
Product: C/C=N\S.C=CCOC
Barrier: 41.0 ± 2.1 kcal/mol

Reactant: COC[C@@H](C)[C@H](C)N=S
Product: COCC(C)/C(C)=N/S
Barrier: 55.0 ± 2.1 kcal/mol

---

Reactant: CC=C=CN/C=C/S
Product: C/C=C1/[CH-][NH+]=CC1S
Barrier: 25.2 ± 0.6 kcal/mol

Reactant: CC=C=CN/C=C/S
Product: CC=C=CNC1CS1
Barrier: 43.3 ± 0.6 kcal/mol

Reactant: CC=C=CN/C=C/S
Product: C/C=C/C=N/C=C/S
Barrier: 52.4 ± 0.6 kcal/mol

Reactant: CC=C=CN/C=C/S
Product: CC=C=C/N=C/CS
Barrier: 61.2 ± 0.6 kcal/mol

---

Reactant: N[C@@H](O)OC(=O)C[C@H]1C[C@@H]1O
Product: N.O=COC(=O)C[C@H]1C[C@@H]1O
Barrier: 42.7 ± 0.8 kcal/mol

Reactant: N[C@@H](O)OC(=O)C[C@H]1C[C@@H]1O
Product: N=COC(=O)C[C@H]1C[C@@H]1O.O
Barrier: 59.4 ± 0.8 kcal/mol

Reactant: N[C@@H](O)OC(=O)C[C@H]1C[C@@H]1O
Product: NC(O)OC(=O)CC1=CC1.O
Barrier: 82.2 ± 0.8 kcal/mol